Calculated barriers (gas phase, no zero-point energy; relative to separate molecules; ±0.9 kcal/mol)

reaction, barrier (kcal/mol)
CC1(S)OOO1.CC1=C(NS)C1 -> CC(=O)OOC1(C)C/C1=N\S.S | 6.2